Calculated barriers (electronic energies, gas phase; closed-shell steps only; from a machine-learned potential)

Reactions of NC1=C(P)C(O)COC1

| product | barrier (kcal/mol) |
|---|---|
| N/C(=C/P)COCC=O | 66.6 ± 0.6 |
| N=C1COC[C@H](O)[C@@H]1P | 68.5 ± 0.6 |
| N[C@H]1COC[C@@H]2O[C@]12P | 80.4 ± 0.6 |
| COC/C(N)=C(/P)C=O | 96.8 ± 0.6 |

---

Reactions of CC1=C(N=N)C(C)OC1

| product | barrier (kcal/mol) |
|---|---|
| C=C1COC(C)/C1=N/N | 29.3 ± 0.6 |
| C=C(C)[C]N=N.CC=O | 63.0 ± 0.6 |
| C/C=C(\N=N)C(C)C=O | 65.6 ± 0.7 |
| C=C/C(N=N)=C(/C)CO | 67.9 ± 0.7 |
| C=C(C)C(N=N)C(C)=O | 71.0 ± 2.1 |
| C.Cc1cocc1N=N | 74.2 ± 0.6 |